Calculated reaction energies (gas phase, electronic energies; reactants and products apart; closed-shell steps only; ±0.6 kcal/mol)

Reactant: CNC(O)C#CCF
Product: CN.O=CC#CCF
Reaction energy: +13.9 kcal/mol

Reactant: CNC(O)C#CCF
Product: C#CCF.CNC=O
Reaction energy: -2.5 kcal/mol

Reactant: CNC(O)C#CCF
Product: C/N=C\C#CCF.O
Reaction energy: +8.0 kcal/mol

Reactant: CNC(O)C#CCF
Product: CNC=C=C(O)CF
Reaction energy: -6.0 kcal/mol

Reactant: CNC(O)C#CCF
Product: C=C=C(F)C(O)NC
Reaction energy: -1.8 kcal/mol

Reactant: CNC(O)C#CCF
Product: CNC=C=C=CF.O
Reaction energy: +16.9 kcal/mol

* * *

Reactant: O=C1NCCO1.O=CC1CCC1
Product: OC(OC1=NCCO1)C1CCC1
Reaction energy: +0.2 kcal/mol

Reactant: O=C1NCCO1.O=CC1CCC1
Product: O=C1OCCN1C(O)C1CCC1
Reaction energy: -17.8 kcal/mol

* * *

Reactant: COCC(S)S.O=C1N[SiH2]1
Product: COCC(S)S[SiH2]NC=O
Reaction energy: -69.1 kcal/mol

Reactant: COCC(S)S.O=C1N[SiH2]1
Product: COCC(S)S.OC1=N[SiH2]1
Reaction energy: +9.0 kcal/mol

* * *

Reactant: CC1(C(=O)Cl)OCS1
Product: C=O.CC(=S)C(=O)Cl
Reaction energy: +14.1 kcal/mol

* * *

Reactant: C/C=C(/C)PN.C1CN2CC2=N1
Product: CC1=[PH](N)N2CCN3CC32C1C
Reaction energy: -46.3 kcal/mol

Reactant: C/C=C(/C)PN.C1CN2CC2=N1
Product: C/C=C(/C)P(N)N1CCN2CC21
Reaction energy: -57.0 kcal/mol

* * *

Reactant: CC1(C)COOCC1ON
Product: CC(C)(C=O)C(CO)ON
Reaction energy: -51.4 kcal/mol

Reactant: CC1(C)COOCC1ON
Product: C=C(ON)C(C)(C)COO
Reaction energy: +11.3 kcal/mol

* * *

Reactant: CC1C=N/C(=N\O)C1
Product: CC1C=[NH+]/C(=N\[O-])C1
Reaction energy: +31.8 kcal/mol

Reactant: CC1C=N/C(=N\O)C1
Product: CC1C=NC(NO)=C1
Reaction energy: +11.7 kcal/mol

* * *

Reactant: CC#COCC.N=CCO[C-]1C2O[S+]12
Product: CCOC1=C(C)[S+]1/C(=C\[O-])OCC=N
Reaction energy: -16.7 kcal/mol